Isomers by computed energy, kcal/mol (gas phase, electronic energies; best shapes found; from a machine-learned potential)

C=C(C)/C=C/C=C/N  0.0
C=C(C)/C=C/CC=N  4.3 ± 0.6
C=C(C)[C@H]1C=C[C@@H]1N  19.9 ± 0.6
C=C1CC1/C=C/CN  32.4 ± 0.6

N=CC(=O)NC=O  0.0
N=COC(=O)C=N  15.1 ± 0.5
N=CC(=O)C1NO1  73.0 ± 0.5
N=C/C(O)=C1/NO1  91.1 ± 0.5

CC1=[O+][BH2-]C=NC=C1  0.0
CC1=C=CNCBO1  4.8 ± 0.6
C#CC1(C)[NH+]=C[BH2-]O1  24.3 ± 0.6
CC1=C=C[NH+]=C[BH2-]O1  31.4 ± 0.6

O=CC1C=CCC1  0.0
C1=CCCOC=C1  10.4 ± 0.3
CC/C=C/C=C=O  12.6 ± 0.3
CC/C=C\C=C=O  12.9 ± 0.3
C=C/C=C\CC=O  15.1 ± 0.3
O[C@H]1C=C[C@H]2C[C@@H]12  16.2 ± 0.3
O=C/C=C\C1CC1  20.3 ± 0.3
O/C=C\C=C1CC1  36.9 ± 0.3
O/C=C\[C@@H]1[C@@H]2C[C@H]12  46.4 ± 0.3
O/C=C\[C@H]1[C@@H]2C[C@H]12  49.0 ± 0.3

CC/C=C/C=C/C(=O)O  0.0
C=C/C=C/CCC(=O)O  3.5 ± 0.4
O=C1CCC(C2CC2)O1  4.5 ± 0.4
C=C/C=C\CCC(=O)O  4.7 ± 0.4
O=C(O)C/C=C/C1CC1  14.0 ± 0.4
O[C@H]1C=C[C@@H](C2CC2)O1  31.5 ± 0.4
OC(O)=C/C=C/C1CC1  35.0 ± 0.4
OC1(O)CC1C=C1CC1  59.6 ± 0.4

N/C=C/C=C/CCO  0.0
N=CC/C=C/CCO  5.4 ± 0.6
NC/C=C\C=C/CO  10.1 ± 0.6
NC/C=C/[C@H]1C[C@H]1O  17.4 ± 0.6

C=CC/C(=C/C(=O)O)CC(C)=O  0.0
CC(=O)C/C(=C\C(=O)O)C1CC1  5.0 ± 0.5
C[C@H]1C=C(C2CC2)[C@@H](C(=O)O)O1  13.6 ± 0.5
C=C(/C=C(/O)OC(C)=O)C1CC1  25.9 ± 0.5

CCC1=C[C@H](F)[C@H](SC)CO1  0.0
CC/C=C1/OC[C@@H](SC)[C@H]1F  9.3 ± 0.8
CCC#C[C@H](F)[C@@H](CO)SC  33.0 ± 0.8
CCC1OCC2C(F)[C-]1[S+]2C  71.6 ± 0.8

C=C(C)/C=C/C  0.0
C=C(C)C(=C)C  0.3 ± 0.2
C=CC=C(C)C  0.7 ± 0.2
C=CCC(=C)C  6.0 ± 0.2
C=C(C)C1CC1  11.4 ± 0.2

CC(=O)/C=C(\Cl)C1CC1  0.0
C=C(O)/C=C(\Cl)C1CC1  9.1 ± 0.6
C/C(O)=C/C(Cl)=C1CC1  14.8 ± 0.6
CC(O)=C=C(Cl)C1CC1  23.2 ± 0.6
C/C(O)=C/[C@]1(Cl)[C@H]2C[C@H]21  23.5 ± 0.6
O=C1C[C@H]1[C@@H](Cl)C1CC1  25.9 ± 0.6